Computed reactant, transition state and product (gas phase, electronic energies; ±0.6 kcal/mol)

CCN(C)C=C=O → C=[N+](/C=C/[O-])CC ([1,4] hydrogen shift)

Reactant (Å):
C -1.35 -1.31 -1.08
C -1.06 -0.30 0.02
N 0.37 -0.22 0.33
C 1.14 0.39 -0.74
C 0.58 0.44 1.58
C 1.06 1.67 1.69
O 1.57 2.71 1.78
H -2.43 -1.43 -1.19
H -0.96 -0.98 -2.04
H -0.92 -2.27 -0.84
H -1.45 0.69 -0.24
H -1.57 -0.61 0.94
H 2.19 0.39 -0.47
H 0.82 1.42 -0.95
H 1.02 -0.19 -1.65
H 0.31 -0.07 2.49

Transition state (Å), 32.1 kcal/mol above it:
C -1.12 -1.83 -0.76
C -1.13 -0.41 -0.23
N 0.22 0.07 0.08
C 0.92 0.83 -0.82
C 0.59 0.44 1.34
C 1.14 1.75 1.36
O 1.83 2.44 2.04
H -2.14 -2.15 -1.00
H -0.52 -1.91 -1.66
H -0.72 -2.51 -0.02
H -1.56 0.27 -0.97
H -1.72 -0.33 0.67
H 1.99 0.67 -0.86
H 0.91 2.00 0.03
H 0.44 1.01 -1.78
H 0.18 -0.04 2.21

Product (Å), at +8.6 kcal/mol:
C -0.93 -1.83 -0.35
C -1.25 -0.35 -0.35
N -0.02 0.47 -0.23
C 0.48 0.94 -1.36
C 0.46 0.57 1.04
C 1.54 1.42 1.40
O 2.01 1.49 2.53
H -1.85 -2.40 -0.45
H -0.28 -2.08 -1.18
H -0.45 -2.12 0.58
H -1.74 -0.06 -1.28
H -1.90 -0.08 0.48
H 1.44 1.44 -1.35
H 1.94 2.07 0.60
H -0.10 0.83 -2.25
H -0.05 0.00 1.79

Changing bonds at start, saddle and product (Å; atoms numbered as listed): C4-H14 1.10, 1.45, 2.69; C6-H14 2.66, 1.37, 1.11


NC1=C(NO)[SiH2]O/C1=C/Cl → N=C1[SiH2]O/C(=C/Cl)C1=N.O (loss of water)

Reactant (Å):
N 0.89 1.08 1.20
C 0.15 0.22 0.42
C -0.06 0.35 -0.92
N 0.42 1.40 -1.73
O 1.78 1.76 -1.41
Si -1.22 -0.98 -1.42
O -1.36 -1.59 0.12
C -0.58 -0.91 1.02
C -0.61 -1.39 2.28
Cl 0.27 -0.78 3.63
H 1.19 0.72 2.09
H 1.61 1.56 0.69
H 0.48 1.08 -2.69
H 1.75 2.72 -1.42
H -2.54 -0.54 -1.92
H -0.69 -1.98 -2.36
H -1.22 -2.24 2.50

Transition state (Å), 22.7 kcal/mol above it:
N 1.02 0.91 0.97
C 0.01 0.25 0.46
C -0.30 0.49 -0.91
N 0.19 1.60 -1.42
O 2.28 1.54 -1.13
Si -1.24 -1.01 -1.46
O -1.51 -1.52 0.11
C -0.72 -0.89 1.04
C -0.74 -1.35 2.30
Cl 0.16 -0.65 3.59
H 1.36 0.64 1.88
H 1.67 1.37 0.17
H 0.19 1.58 -2.44
H 2.27 2.49 -1.31
H -2.53 -0.75 -2.11
H -0.50 -2.02 -2.23
H -1.35 -2.19 2.58

Product (Å), at -19.3 kcal/mol:
N 1.06 0.70 1.00
C 0.16 0.02 0.41
C -0.16 0.24 -1.06
N 0.43 1.16 -1.71
O 2.68 2.88 -0.34
Si -1.45 -1.05 -1.50
O -1.51 -1.67 0.04
C -0.70 -1.06 0.97
C -0.80 -1.51 2.23
Cl 0.09 -0.92 3.56
H 1.15 0.42 1.97
H 2.27 2.22 0.23
H 0.11 1.18 -2.68
H 2.18 2.74 -1.15
H -2.75 -0.49 -1.90
H -1.01 -2.06 -2.46
H -1.49 -2.31 2.46

Changing bonds at start, saddle and product (Å; atoms numbered as listed): N1-H12 1.01, 1.13, 2.09; N4-O5 1.44, 2.10, 3.14; O5-H12 2.11, 1.45, 0.96